Easiest computed reactions found for C=C(C)C[Si](C)(C)Cl, by partner (gas phase, no zero-point energy; relative to separate molecules; ±3 kJ/mol)

| partner | products | barrier (kJ/mol) | reaction energy (kJ/mol) |
|---|---|---|---|
| furan | C[C@@]1(C[Si](C)(C)Cl)C[C@H]2C=C[C@@H]1O2 | 125 | -47 |
| dimethylamine | CN(C)C(C)(C)C[Si](C)(C)Cl | 206 | -69 |
| hydrogen cyanide | C=C(C)C/C=N\[Si](C)(C)Cl | 120 | -81 |
| methyl vinyl ether | COC(C)C/C(C)=C/[Si](C)(C)Cl | 163 | -89 |
| phosphine | CC(C)(P)C[Si](C)(C)Cl | 186 | -84 |
| hydrogen sulfide | CC(C)(S)C[Si](C)(C)Cl | 179 | -77 |
| methylborane | CBC(C)(C)C[Si](C)(C)Cl | 15 | -119 |
| ozone | CC1(C[Si](C)(C)Cl)COOO1 | 10 | -241 |